Calculated relative energies of isomers, eV (gas phase, no zero-point energy; best shapes found; machine-learned potential, ±0.03 eV)

isomer,energy
C#CCCCN=N,0.00
C=NNC=C1CC1,0.27
C1=CCCNNC=1,0.30

isomer,energy
CN(SCN=O)C(C)(O)O,0.00
CN(O)C(C)(O)S/C=N/O,0.63
CN(O)C(C)(O)SCN=O,1.26